Computed barriers for different R in [R]C(C=C)[Se]C (gas phase, no zero-point energy; closed-shell steps only; lowest routes found; machine-learned potential, ±0.6 kcal/mol)

R = trifluoromethyl: C=CC([Se]C)C(F)(F)F → FC(F)(F)/C=C/CC[SeH]

barrier relative to R = H, reaction energy (kcal/mol)
R = methylthio, -4.0, -0.9
R = dimethylphosphino, -3.0, +0.6
R = ethyl, -2.4, +0.4
R = trimethylsilyl, -1.4, +1.2
R = trifluoromethyl, -0.5, -1.3
R = H, 0.0, +1.2
(R = H: 75.0 kcal/mol)